Isomers, calculated energies in kcal/mol (electronic energies, gas phase; best shapes found; ±0.6 kcal/mol)

CC1SCN=C1CF < C/C=C(/CF)NC=S < F/C=C1\CCSCN1 ≈ CC1SCN/C1=C/F < FC[C@]12C[C@H]1SCN2 < CN/C(=C/F)C(C)=S < C=N/C(=C/F)C(C)S
0, 8, 11, 11, 18, 21, 25

S=C1C=CCB1SS ≈ S=C1C=CC[B-]12S[SH+]2 < S=C/C=C\CB1SS1
0, 0, 4

COC1CCNO1 < CONCCC=O < CO/C=C\CNO
0, 7, 18

C[C@H]1CC[C@@]2(CCNC2)OC1 < C=CC1(OCCC)CCNC1 < C=CC(C)(CN=C)OCCC < C=C=C(CNCC)OCCC < C=CC1(OCCC)[CH-]C[NH2+]C1
0, 23, 35, 49, 89

C=C1C(=S)C2C(=O)N12 < C1OC2=NC2C2=C1S2 < S=C1[C@H]2N3[C@@]24OC[C@]134 ≈ C1O[C@]23S[C@]24C1=N[C@@H]34
0, 54, 72, 72

CC(=O)/C(C=O)=N\N ≈ CC(=O)/C(C=O)=N/N < C/C(O)=C(/C=O)N=N < CC(=O)C(C=O)N=N
0, 0, 8, 19